[R]C1=NNCC1 (hydrogen shift): calculated barriers against R (gas phase, no zero-point energy; closed-shell steps only; lowest routes found)

R = fluoro: FC1=NNCC1 → FC1=CC[NH2+][N-]1

| R | barrier (kJ/mol) | reaction energy (kJ/mol) |
|---|---|---|
| acetyl | 259 ± 2 | 174 ± 2 |
| carboxymethyl | 250 ± 3 | 165 ± 3 |
| formyl | 261 ± 2 | 176 ± 2 |
| mercapto | 249 ± 2 | 163 ± 2 |
| H | 248 ± 1 | 162 ± 2 |
| 2-thienyl | 252 ± 3 | 167 ± 3 |
| difluoromethyl | 255 ± 2 | 167 ± 2 |
| oxiranyl | 264 ± 2 | 167 ± 2 |
| phenoxy | 248 ± 4 | 164 ± 4 |
| chloromethyl | 250 ± 2 | 165 ± 2 |
| carbamoyl | 255 ± 2 | 167 ± 2 |
| dimethylphosphino | 250 ± 2 | 163 ± 2 |
| silyl | 250 ± 2 | 160 ± 2 |
| ethyl | 250 ± 2 | 164 ± 2 |
| methoxymethyl | 258 ± 2 | 165 ± 2 |
| propynyl | 252 ± 2 | 168 ± 2 |
| amino | 246 ± 2 | 162 ± 2 |
| dimethylamino | 246 ± 2 | 164 ± 2 |
| cyano | 251 ± 2 | 159 ± 2 |
| dihydroxyboryl | 254 ± 2 | 167 ± 2 |
| methylthio | 249 ± 2 | 168 ± 2 |
| allyl | 251 ± 2 | 164 ± 2 |
| 2-hydroxyethyl | 263 ± 2 | 168 ± 2 |
| trifluoromethyl | 252 ± 3 | 165 ± 3 |
| aminomethyl | 249 ± 2 | 162 ± 2 |
| bromo | 248 ± 2 | 159 ± 2 |
| methyl | 248 ± 2 | 164 ± 2 |
| trifluoromethoxy | 246 ± 3 | 157 ± 3 |
| methylsulfinyl | 249 ± 2 | 155 ± 2 |
| tert-butyl | 248 ± 3 | 170 ± 3 |
| fluoro | 247 ± 2 | 158 ± 2 |
| methoxy | 250 ± 2 | 172 ± 2 |
| acetamido | 262 ± 3 | 160 ± 3 |
| fluoromethyl | 249 ± 2 | 163 ± 2 |
| cyclobutyl | 250 ± 3 | 164 ± 3 |